Reactions found by calculation (gas phase, no zero-point energy; products apart; machine-learned potential, ±0.6 kcal/mol)

reactant: C[N+](C)=[CH:1]C(CO)[BH2-:2]C
product: CN(C)[CH2:1]C(CO)[BH:2]C
bonds: broken B2–H3; formed C1–H3
barrier: 6.7 kcal/mol
reaction energy: -14.8 kcal/mol

reactant: C[N+](C)=[CH:2][CH:1](CO)[BH2-:4][CH3:3]
product: CN(C)[C@H:2]([C@@H:1](CO)[CH3:3])[BH2:4]
bonds: broken C1–B4, C3–B4; formed C1–C3, C2–B4
barrier: 41.0 kcal/mol
reaction energy: 0.5 kcal/mol

reactant: C[N+](C)=[CH:2][CH:1](C[OH:3])[BH2-:4]C
product: CN(C)[CH:2]1[CH2:1]C[O:3]1.C[BH2:4]
bonds: broken C1–B4, O3–H5; formed C1–H5, C2–O3
barrier: 94.6 kcal/mol
reaction energy: 23.0 kcal/mol